Computed reactions and their energies (gas phase, electronic energies; relative to separate molecules; from a machine-learned potential, ±3 kJ/mol)

reaction, reaction energy (kJ/mol)
C=P.CC(=O)C[Si](C)(C)Cl>>CPO/C(C)=C\[Si](C)(C)Cl,-94
C=P.CC(=O)C[Si](C)(C)Cl>>C=C(C[Si](C)(C)Cl)OPC,-88
C=P.CC(=O)C[Si](C)(C)Cl>>C=C(C[Si](C)(C)Cl)OCP,-2
C=P.CC(=O)C[Si](C)(C)Cl>>C=POC(C)C[Si](C)(C)Cl,-95